Lowest calculated barriers found (gas phase, no zero-point energy; reactants and products apart; closed-shell steps only; from a machine-learned potential)

From [N-]=[N+]=CC(=O)CC(F)(F)F

| product | reaction energy (kcal/mol) | barrier (kcal/mol) | kind |
|---|---|---|---|
| FC(F)(F)Cc1cnno1 | +6.3 ± 0.7 | 11.0 ± 0.7 | ring closure (ring of 5) |
| [N-]=[N+]=C=C(O)CC(F)(F)F | +22.0 ± 0.7 | 57.2 ± 0.7 | [1,3] hydrogen shift |
| [N-]=[N+]=C/C(O)=C\C(F)(F)F | +15.3 ± 0.7 | 61.0 ± 0.7 | [1,3] hydrogen shift |
| O=C1C=NNC1C(F)(F)F | -3.6 ± 0.7 | 63.9 ± 0.7 |  |
| F.[N-]=[N+]=CC(=O)C=C(F)F | +28.7 ± 0.7 | 73.4 ± 0.7 | loss of hydrogen fluoride |


From C#CC(=S)C=S.C=C1NC1=O

| product | reaction energy (kcal/mol) | barrier (kcal/mol) | kind |
|---|---|---|---|
| C#CC(S)(C=S)CC1=NC1=O | -27.8 ± 0.8 | 12.1 ± 0.8 | addition |
| C#CC1(C=S)CC(=C=O)NS1 | -37.6 ± 0.8 | 12.1 ± 0.8 |  |
| O=C1N=C1CC=C=C(S)C=S | -37.6 ± 0.8 | 12.6 ± 0.8 | addition |
| C=C(CC1=NC1=O)C(=S)C=S | -49.1 ± 0.8 | 22.6 ± 0.8 | addition |


From COCC([CH+]c1ccccc1)CCl

| product | reaction energy (kcal/mol) | barrier (kcal/mol) | kind |
|---|---|---|---|
| C[O+]1C[C@H](/C=C2/C=CC=CC2)[C@@H]1Cl | +38.4 ± 0.9 | 56.8 ± 2.2 |  |


From C/C=C/C1(S)CC1

| product | reaction energy (kcal/mol) | barrier (kcal/mol) | kind |
|---|---|---|---|
| CC1C=C(S)CC1 | -24.5 ± 0.5 | 50.2 ± 2.1 | [1,3] shift of a group |
| C/C=C/C(=S)CC | -14.8 ± 0.5 | 58.4 ± 0.5 |  |
| CC1CC2(CC2)S1 | -0.1 ± 0.5 | 58.9 ± 2.1 |  |
| CCC1SC12CC2 | +3.7 ± 0.5 | 58.9 ± 0.5 |  |
| C=CC=C1CC1.S | +29.7 ± 0.5 | 75.1 ± 0.5 | loss of hydrogen sulfide |